Loss of hydrogen chloride: 5 computed examples (gas phase, no zero-point energy; closed-shell steps only; ±0.6 kcal/mol)

(barrier; kcal/mol)
CC/N=C\Cl → Cl.[C-]#[N+]CC: 36
CNOC#CC(C)(Cl)C(C)C → CNOC#CC(C)=C(C)C.Cl: 44
[SiH3]/N=C(\Cl)C1=CCC1 → Cl.[SiH3]N=C=C1C=CC1: 46
CPC(C)Cl → C=CPC.Cl: 56
ClCCC1=NCPCO1 → C=CC1=NCPCO1.Cl: 64